Reactions found by calculation (electronic energies, gas phase; relative to the pair in contact; products in contact; ±0.6 kcal/mol)

reactant: O=C(O)Cc1cc[c:1]([Cl:2])cc1.[Br-:3]
product: O=C(O)Cc1cc[c:1]([Br:3])cc1.[Cl-:2]
bonds: broken C1-Cl2; formed C1-Br3
barrier: 46.4 kcal/mol
reaction energy: 6.7 kcal/mol

reactant: O=C(O)[CH2:1][c:2]1ccc(Cl)cc1.[Br-:3]
product: Clc1cc[c:2]([Br:3])cc1.[O-]C(O)=[CH2:1]
bonds: broken C1-C2; formed C2-Br3
barrier: 73.5 kcal/mol
reaction energy: 57.5 kcal/mol

---

reactant: C[C:1](=O)[OH:2].O=[N+:3]=O
product: C[C:1]#[O+].O=[N+:3]([O-])[OH:2]
bonds: broken C1-O2; formed O2-N3
barrier: 26.6 kcal/mol
reaction energy: 12.4 kcal/mol

reactant: CC(O)=[O:1].O=[N+:3]=[O:2]
product: CC(=[OH+])[O:1][O-:2].[O+]#[N:3]
bonds: broken O2-N3; formed O1-O2
barrier: 34.7 kcal/mol
reaction energy: 25.0 kcal/mol

reactant: O=[N+:3]=[O:4].OC([CH3:1])=[O:2]
product: O=[N+:3]([O:2]C(O)=[CH2:1])[OH:4]
bonds: broken C1-H5; formed O2-N3, H5-O4
barrier: 55.0 kcal/mol
reaction energy: 44.6 kcal/mol

reactant: O=[N+:3]=O.OC([CH3:1])=[O:2]
product: O=[NH+:3][O-].[OH+]=C1[CH2:1][O:2]1
bonds: broken C1-H4; formed C1-O2, H4-N3
barrier: 56.1 kcal/mol
reaction energy: 36.8 kcal/mol

---

reactant: O=C(O)CCC#[N:1].O=[N+:2]=[O:3]
product: O=C(O)CCC#[N+:1][O-:3].[O+]#[N:2]
bonds: broken N2-O3; formed N1-O3
barrier: 41.2 kcal/mol
reaction energy: 9.5 kcal/mol